Loss of ethane: 6 computed examples (gas phase, electronic energies; products apart; closed-shell steps only)

(barrier, reaction energy; eV)
CCC(F)(CC)/C(Cl)=N\O>>CC.CC/C(F)=C(/Cl)N=O  3.56 ± 0.03  1.47 ± 0.03
CCSCCNO>>CC.ON1CCS1  3.57 ± 0.09  1.33 ± 0.02
CCC(F)(CC)/C(Cl)=N\O>>CC.CC/C(F)=C(\Cl)N=O  3.68 ± 0.03  1.60 ± 0.03
BC(C)[Si](C)(CC)CC>>BC(C)[Si](=C)CC.CC  4.06 ± 0.03  2.13 ± 0.03
CCC1CN1>>C1=NC1.CC  4.60 ± 0.02  1.40 ± 0.02
CCC(N)(C(C)=N)C1(Cl)C=C1>>CC.CC(=N)C(=N)C1(Cl)C=C1  4.69 ± 0.03  0.78 ± 0.03